Substituent effects on [R]CS(=O)(=O)Cl with hydrogen sulfide (addition), computed (electronic energies, gas phase; relative to separate molecules; lowest routes found; from a machine-learned potential, ±3 kJ/mol)

R = methyl: CCS(=O)(=O)Cl.S → CCS(=O)(O)(S)Cl

R,barrier / kJ/mol,reaction energy / kJ/mol
fluoro,173,147
methyl,177,159
silyl,177,158
4-pyridyl,181,156
4-fluorophenyl,181,158
hydroxymethyl,195,164
acetamido,206,172
4-methylphenyl,209,183